Calculated reactions and barriers (gas phase, electronic energies; products apart; ±0.5 kcal/mol)

reactant: N#CC(C[CH3:2])O[BH2:1]
product: N#CC1C[CH2:2][BH:1]O1.[H:3][H:4]
bonds: broken B1–H3, C2–H4; formed B1–C2, H3–H4
barrier: 46.0 kcal/mol
reaction energy: 9.3 kcal/mol

reactant: CC[CH:3](C#[N:4])[O:2][BH2:1]
product: CC[CH:3]=C=[NH:4].[BH:1]=[O:2]
bonds: broken B1–H5, O2–C3; formed N4–H5
barrier: 55.1 kcal/mol
reaction energy: 15.6 kcal/mol

reactant: CCC(C#[N:2])O[BH2:1]
product: CCC1[C][NH:2][BH:1]O1
bonds: broken B1–H3; formed B1–N2, N2–H3
barrier: 74.6 kcal/mol
reaction energy: -0.7 kcal/mol

reactant: BO[CH:1](C#[N:2])[CH2:3][CH3:4]
product: BO[CH:1]=C=[NH:2].[CH2:3]=[CH2:4]
bonds: broken C1–C3, C4–H5; formed N2–H5
barrier: 75.0 kcal/mol
reaction energy: 58.9 kcal/mol

reactant: CCC(O[BH2:1])[C:2]#[N:3]
product: CCC1O[BH:1][N:3]=[CH:2]1
bonds: broken B1–H4; formed B1–N3, C2–H4
barrier: 76.5 kcal/mol
reaction energy: -24.1 kcal/mol